Easiest reactions found, calculated (electronic energies, gas phase; relative to the pair in contact; ±0.6 kcal/mol)

reaction, barrier, reaction energy (kcal/mol)
C[S-].N#C/C=C/C1CO1 >> CSC(/C=C/C#N)C[O-]  10  -12
C[S-].N#C/C=C/C1CO1 >> CSCC([O-])/C=C/C#N  10  -19